Lowest calculated barriers found (gas phase, no zero-point energy; reactants and products apart; machine-learned potential)

reaction, barrier, reaction energy (eV)
C=CS(C)=O.S >> C[S+](O)[CH-]CS  1.00 ± 0.02  0.23 ± 0.02
C=CS(C)=O.S >> CS(=O)CCS  2.38 ± 0.02  -0.96 ± 0.02
BO.C=CS >> OBCCS  0.68 ± 0.02  -1.43 ± 0.02
BO.C=CS >> CC(S)BO  0.70 ± 0.02  -1.54 ± 0.02
BO.C=CS >> C=CS[BH2-][OH2+]  0.87 ± 0.02  0.10 ± 0.02
BO.C=CS >> C=CSBO.[H][H]  1.08 ± 0.02  -0.63 ± 0.02
BO.C=CS >> O/[BH-]=C/C=[SH+].[H][H]  1.63 ± 0.02  -0.16 ± 0.02
BO.C=CS >> BOC(C)S  2.09 ± 0.02  -0.69 ± 0.02
BO.C=C >> CCBO  0.57 ± 0.01  -1.55 ± 0.01
BO.C=C >> C=CBO.[H][H]  1.76 ± 0.01  -0.07 ± 0.01
BO.C=C >> C=C[BH2-][OH2+]  2.03 ± 0.01  0.82 ± 0.01
BO.C=C >> BOCC  2.31 ± 0.01  -0.73 ± 0.01
BO.C=C[Si](C)(C)C >> C[Si](C)(C)CCBO  0.49 ± 0.02  -1.44 ± 0.02
BO.C=C[Si](C)(C)C >> C[Si](C)(C)C1C[BH2-][OH+]1  1.50 ± 0.03  0.95 ± 0.03
BO.C=C[Si](C)(C)C >> C=C(BO)[Si](C)(C)C.[H][H]  1.64 ± 0.02  -0.11 ± 0.02
BO.C=C[Si](C)(C)C >> C[Si](C)(C)/C=C/BO.[H][H]  1.68 ± 0.02  0.04 ± 0.02
BO.C=C[Si](C)(C)C >> C=C[Si](C)(C)CBO.[H][H]  1.82 ± 0.02  -0.02 ± 0.02
BO.C=C[Si](C)(C)C >> BOC(C)[Si](C)(C)C  2.15 ± 0.02  -0.56 ± 0.02
BO.C=C[Si](C)(C)C >> BOCC[Si](C)(C)C  2.20 ± 0.02  -0.65 ± 0.02